Calculated reactions (gas phase, no zero-point energy; relative to separate molecules; ±0.6 kcal/mol)

reaction, barrier (kcal/mol)
C=CC(=C)C.C=CCF>>CC1=CCC(CF)CC1,23.6
C=CC(=C)C.C=CCF>>C=C(C)C(C)C/C=C\F,37.1
C=CC(=C)C.C=CCF>>C=C(C)C(C)C/C=C/F,37.2